Calculated relative energies of isomers, eV (gas phase, no zero-point energy; best shapes found; from a machine-learned potential)

C=C/C(=C/Cl)CC(F)=S < FC(=S)CC1=CCC1Cl < C=C(F)SCC=C=CCl < F[C@@]12CC(=CCS1)[C@@H]2Cl
0.00, 0.32 ± 0.03, 1.16 ± 0.03, 1.66 ± 0.03

CN/C=C(\Cl)C(=N)F < C/N=C/N/C(F)=C/Cl < CNC1NC(F)=C1Cl < CNC1=[NH+][C-](F)C1Cl
0.00, 0.55 ± 0.02, 1.41 ± 0.02, 2.68 ± 0.02

CC/C=N\C(=N)C#N < C/C=N\C(C#N)=N\C < C=C/N=C(/C#N)NC < C=C[N-]C(C#N)[NH+]=C
0.00, 0.19 ± 0.02, 0.22 ± 0.02, 2.64 ± 0.09

O=C(Br)C1CCCC1 < OC(Br)=C1CCCC1 < O[C@]1(Br)[C@@H]2CC[C@H]1C2 < O=C=CCCCCBr < C=CCC/C=C(\O)Br
0.00, 0.76 ± 0.02, 1.12 ± 0.02, 1.15 ± 0.02, 1.59 ± 0.02

C/C=C1\CNC=C1[SiH2]C < C/C=C(/C#C[SiH2]C)CN < CCC1(C#C[SiH2]C)CN1 < CCC(=C=C=[SiH]C)CN < CCC1=C=C([SiH2]C)NC1
0.00, 1.01 ± 0.03, 1.50 ± 0.03, 2.16 ± 0.03, 2.22 ± 0.03

C=[N+]1[B-](O)=CC1=O < C=N[C@H]1O[C@@H]1B=O < C=[N+]=C=[B-](O)C=O < C=N[C@@]12O[C@@H]1B2O
0.00, 1.38 ± 0.02, 1.64 ± 0.02, 3.12 ± 0.02

CC(=O)NN(C)C < C/C(O)=N\N(C)C < C=C(O)NN(C)C < CC(=N)ON(C)C
0.00, 0.37 ± 0.02, 0.91 ± 0.02, 1.00 ± 0.02

CC(=O)/C(=C\CF)N=O < CC(=O)/C(=C/CF)N=O < CC#CC(CF)ON=O < CC(=C=CCF)ON=O
0.00, 0.08 ± 0.03, 1.36 ± 0.03, 1.44 ± 0.03

CC(=O)/C(=C\NO)[SiH2]F < CC(=O)C1([SiH2]F)CNO1 < C=C(O)C1([SiH2]F)CNO1 < C=[NH+]O/C([SiH2]F)=C(\C)[O-]
0.00, 1.18 ± 0.03, 1.66 ± 0.03, 2.69 ± 0.03

CN[C@]1(O)CNC[C@@H]1F < C/N=C(\CN)C(F)CO < CN[C@@]1(CN)OC[C@@H]1F
0.00, 0.44 ± 0.03, 0.81 ± 0.03